Loss of methane, calculated barrier and reaction energy (electronic energies, gas phase; products apart; closed-shell steps only; machine-learned potential)

(barrier, reaction energy; kcal/mol)
CNC(C)(O)CC(=S)COC>>C.CNC(=O)CC(=S)COC  75 ± 1  -6 ± 1
CC[C@]1([C@H](C)N)CS1>>C.CCC1(C=N)CS1  84 ± 2  16 ± 1
CO[SiH2]C(C)CN>>C.C[C@H]1C[NH2+][Si@H]1[O-]  88 ± 1  0 ± 1
C[C@H](CN)[C@H]1C[C@@]1(C)O>>C.C[C@H](CN)[C@H]1CC1=O  98 ± 1  25 ± 1